Calculated reactions, lowest barriers found (gas phase, no zero-point energy; products apart; closed-shell steps only; ±3 kJ/mol)

CS(=O)(=O)CC(=S)OCC1CC1
  C=C1CC1.CS(=O)(=O)CC(=O)S   activation energy 240 kJ/mol; ΔE 104 kJ/mol
  CS(=O)(O)=CC(=S)OCC1CC1   activation energy 250 kJ/mol; ΔE 154 kJ/mol  ([1,3] hydrogen shift)
  C=S(=O)(O)CC(=S)OCC1CC1   activation energy 266 kJ/mol; ΔE 183 kJ/mol  ([1,3] hydrogen shift)
  CS(=O)(=O)C=C=S.OCC1CC1   activation energy 302 kJ/mol; ΔE 143 kJ/mol
  C=C1CC1.CS(=O)(=O)CC(O)=S   activation energy 322 kJ/mol; ΔE 113 kJ/mol


CC[C@H](C)[C@](C)(N)NC
  CCC(C)C(C)=N.CN   activation energy 222 kJ/mol; ΔE 51 kJ/mol  (loss of methylamine)
  C.CCC(C)C(=N)NC   activation energy 343 kJ/mol; ΔE 7 kJ/mol  (loss of methane)
  C/N=C(/C)N.CCCC   activation energy 360 kJ/mol; ΔE 24 kJ/mol
  CCCC.CNC(C)=N   activation energy 362 kJ/mol; ΔE 20 kJ/mol
  C=N.CCC(C)[C-](C)[NH3+]   activation energy 379 kJ/mol; ΔE 359 kJ/mol
  CC[C@H](C)[C@H](N)CNC   activation energy 473 kJ/mol; ΔE 18 kJ/mol


C#CC[Si](C)(C#N)CC
  C=C=C.C=[Si](C#N)CC   activation energy 262 kJ/mol; ΔE 246 kJ/mol
  C=C=CC1=N[Si]1(C)CC   activation energy 277 kJ/mol; ΔE 144 kJ/mol
  CC[Si]1(C)C=C=CN=C1   activation energy 374 kJ/mol; ΔE 150 kJ/mol
  CC[Si]1(C)CC#CC1=N   activation energy 378 kJ/mol; ΔE 230 kJ/mol